Calculated relative energies of isomers, kJ/mol (gas phase, no zero-point energy; best shapes found; from a machine-learned potential, ±3 kJ/mol)

| isomer | energy |
|---|---|
| C=C1CCC(C)CC(=C=N)[SiH2]1 | 0 |
| C=C1CCC(C)[SiH2]C(=C=N)C1 | 7 |
| C=C(C)CC(=C=N)[SiH2]C(=C)C | 62 |
| C=C(C)CC1=C=NCC(C)[SiH2]1 | 93 |
| C=C(C)CC(=C=N)[Si@H]1C[C@@H]1C | 105 |
| C=C(C)CC(=C=N)[SiH]=C(C)C | 144 |

---

| isomer | energy |
|---|---|
| C/C=C1/OCC(C)C1=S | 0 |
| C=CC1=C(S)C(C)CO1 | 9 |
| C=CC(=O)C(S)=C(C)C | 13 |
| C[C@H]1COC2=CC[C@@]21S | 116 |

---

| isomer | energy |
|---|---|
| C[C@]1(Br)CC[C@]2(CN2)SC1 | 0 |
| CNCC(=S)C/C=C(\C)Br | 74 |
| CSC1(C/C=C(\C)Br)CN1 | 103 |
| CS[C@]12C[C@H]([C@@H](C)Br)N1C2 | 121 |

---

| isomer | energy |
|---|---|
| CC(=O)NC(F)F | 0 |
| C/C(O)=N\C(F)F | 48 |
| CC(=N)OC(F)F | 56 |
| C=C(O)NC(F)F | 99 |